Easiest reactions found, calculated (gas phase, no zero-point energy; products apart; closed-shell steps only)

CC1NSC=C1C#N
  C[C@@H]1N=[S+][CH-][C@@H]1C#N   activation energy 60.2 ± 0.6 kcal/mol, ΔE 23.2 ± 0.6 kcal/mol
  CC(=N)C(C#N)C=S   activation energy 66.6 ± 0.6 kcal/mol, ΔE 7.0 ± 0.6 kcal/mol
  C/C(N)=C(\C#N)C=S   activation energy 70.7 ± 0.6 kcal/mol, ΔE -14.6 ± 0.6 kcal/mol
  C/C=N/S/C=C/C#N   activation energy 75.3 ± 0.6 kcal/mol, ΔE 10.6 ± 0.6 kcal/mol
  C/C=N\S/C=C/C#N   activation energy 75.5 ± 0.6 kcal/mol, ΔE 11.0 ± 0.6 kcal/mol
  CC(C#N)(C=N)C=S   activation energy 76.7 ± 2.1 kcal/mol, ΔE 10.7 ± 0.6 kcal/mol

* * *

CCC1=C(C(=O)O)C(C)C1
  C=C(CC)/C(=C\C)C(=O)O   activation energy 39.3 ± 0.4 kcal/mol, ΔE -3.6 ± 0.4 kcal/mol
  C/C=C1\CC(C)C1=C(O)O   activation energy 44.7 ± 0.4 kcal/mol, ΔE 24.3 ± 0.4 kcal/mol
  CCC1=CC(C)C1.O=C=O   activation energy 67.8 ± 0.4 kcal/mol, ΔE 0.3 ± 0.4 kcal/mol
  CC1CC2(CC2)C1=C(O)O   activation energy 72.3 ± 0.4 kcal/mol, ΔE 37.3 ± 0.4 kcal/mol
  C.CCC1=CC=C1C(=O)O   activation energy 99.9 ± 2.1 kcal/mol, ΔE 55.8 ± 0.4 kcal/mol